Isomers, calculated energies in kcal/mol (gas phase, no zero-point energy; best shapes found; from a machine-learned potential, ±0.5 kcal/mol)

CC[SiH](Cl)C(C)=N  0.0
C=C(N)[SiH](Cl)CC  0.1
CC[Si@@]1(Cl)N[C@@H]1C  4.6
CC/[Si](Cl)=C(/C)N  23.0

---

NC/N=C(N)/C=N\N  0.0
N=N/C=C(/N)NCN  6.3
NCNC(N)=C=NN  32.2